Substituent effects on [R]C=C with nitrone ([3+2] cycloaddition), calculated (electronic energies, gas phase; relative to separate molecules; lowest routes found; from a machine-learned potential, ±3 kJ/mol)

R = 4-pyridyl: C=Cc1ccncc1.C=[N+](C)[O-] → CN1CC(c2ccncc2)CO1

R,barrier relative to R = H / kJ/mol,reaction energy / kJ/mol
ethyl,6,-129
isopropenyl,8,-107
propargyl,4,-132
2-thienyl,7,-117
4-aminophenyl,5,-120
4-pyridyl,-4,-123
H,0,-133
(R = H: 53 kJ/mol)